Isomers, calculated energies in kcal/mol (electronic energies, gas phase; best shapes found; from a machine-learned potential)

COC1C=NS1 < S/N=C/C1CO1 < CO/C=C/N=S < COC=C=NS
0.0, 0.7 ± 2.0, 5.9 ± 2.0, 12.0 ± 2.0

CC[CH+]c1ccc(C)cc1 < C[C+]1C=CC2(C=C1)CC2C < C=C1[CH+]C=C(C)[C@H]2[C@@H](C)[C@@H]12
0.0, 6.2 ± 0.4, 23.9 ± 0.4

C=C(C=O)C(C)C(C)(C)C < C=C1COCC(C)(C)C1C < C=C(C)C(C)C(C)(C)C=O
0.0, 1.2 ± 0.4, 3.2 ± 0.4

CC=C=CC(=O)CCl < CCC#CC(=O)CCl < CC=C=C=C(O)CCl
0.0, 4.1 ± 0.6, 19.0 ± 0.6

CC(C)c1ncccn1 < CC1CC12N=CCC=N2 < CC(C)c1ncc[c-][nH+]1 < CC(C)N1C#[N+][CH-]C=C1 < CC(C)C1=NC=C=CN1 < CC(C)C1=N[C]CC=N1
0.0, 37.7 ± 0.6, 41.5 ± 0.6, 54.5 ± 0.6, 57.9 ± 0.6, 72.6 ± 0.6

COCC1(F)CSCS1 < COCC(=S)CSCF < COC/C(F)=C/SCS < COC/C(F)=C\SCS
0.0, 17.0 ± 0.6, 20.9 ± 0.6, 21.7 ± 0.6

C[C@H]1OC[C@@H](C)[C@](O)(Cl)O1 < CCCOC(C)OC(=O)Cl < C[C@H](O)OC[C@@H](C)C(=O)Cl < C=C(C)[C@](O)(Cl)O[C@@H](C)O < C=CO[C@@](O)(Cl)[C@H](C)CO
0.0, 2.2 ± 0.7, 2.6 ± 0.7, 14.2 ± 0.7, 22.9 ± 0.7

CN(CO)C(=S)SC(=O)C=O < CN(CO)C(=S)SOC=C=O < CN1C[O+]=[SH](OC=C=O)=C1[S-] < CN1COC1(S)SOC=C=O
0.0, 38.3 ± 0.8, 66.0 ± 0.8, 67.3 ± 0.8

C[C@H]1C(=O)[C@H](O)[C@@H]2CCCP12 < CC1=C(O)[C@H](O)[C@@H]2CCCP12 < CC(C(=O)C=O)P1CCCC1 < C[C@@H]1P2CCC[C@H]2[C@H]2O[C@]21O < CC(=C=O)P1CCCC1CO < CC(/C(O)=C/O)P1C=CCC1
0.0, 6.7 ± 0.8, 16.1 ± 0.8, 20.5 ± 0.8, 22.6 ± 0.8, 27.8 ± 0.8

CCC(=O)[SiH2]O < C/C=C(/O)[SiH2]O < CC/C(O)=[SiH]\O < CCC1(O)O[SiH2]1
0.0, 6.7 ± 0.4, 32.8 ± 0.4, 33.9 ± 0.4